Computed reactions, easiest found (gas phase, no zero-point energy; products apart; ±0.6 kcal/mol)

reactant: C#C[C@H](C)[C@](N)(F)N=O
product: C#CC(C)C(=N)F.N=O
reaction energy: 21 kcal/mol
barrier: 45 kcal/mol

reactant: C#C[C@H](C)[C@](N)(F)N=O
product: C=C=CC.N=C(F)N=O
reaction energy: 24 kcal/mol
barrier: 55 kcal/mol

reactant: C#C[C@H](C)[C@](N)(F)N=O
product: C#CC(C)C(=N)N=O.F
reaction energy: 15 kcal/mol
barrier: 56 kcal/mol